Computed reactant, transition state and product (electronic energies, gas phase; ±3 kJ/mol)

CCC[C@@H](F)[C@@H](C)CF → C=C(C)C(F)CCC.F (loss of hydrogen fluoride)

23
reactant, positions in Å
C -1.369 1.563 2.536
C -0.390 1.180 1.435
C -0.422 -0.318 1.156
C 0.644 -0.769 0.182
F 0.581 -2.167 0.098
C 0.565 -0.218 -1.235
C 1.702 -0.784 -2.083
C -0.757 -0.520 -1.911
F -1.767 0.309 -1.425
H -1.339 2.633 2.739
H -2.389 1.304 2.252
H -1.138 1.038 3.463
H -0.636 1.729 0.527
H 0.622 1.475 1.725
H -0.259 -0.864 2.088
H -1.403 -0.605 0.780
H 1.634 -0.537 0.588
H 0.671 0.868 -1.177
H 1.727 -0.310 -3.063
H 2.663 -0.615 -1.601
H 1.583 -1.857 -2.222
H -0.688 -0.341 -2.982
H -1.062 -1.551 -1.736

23
transition state, 263 kJ/mol above the reactant
C -1.423 1.240 2.596
C -0.413 0.951 1.494
C -0.381 -0.532 1.145
C 0.695 -0.902 0.147
F 0.779 -2.306 0.105
C 0.534 -0.428 -1.275
C 1.745 -0.623 -2.162
C -0.738 -0.393 -1.859
F -0.859 1.541 -1.778
H -1.441 2.300 2.844
H -2.428 0.955 2.284
H -1.185 0.685 3.503
H -0.659 1.540 0.611
H 0.583 1.262 1.818
H -0.179 -1.116 2.046
H -1.359 -0.860 0.784
H 1.664 -0.562 0.517
H 0.160 0.817 -1.323
H 1.568 -0.222 -3.158
H 2.613 -0.115 -1.745
H 1.988 -1.681 -2.250
H -0.856 -0.381 -2.931
H -1.635 -0.530 -1.276

23
product, 32 kJ/mol relative to the reactant
C -1.723 0.903 2.541
C -0.633 0.773 1.487
C -0.381 -0.685 1.119
C 0.742 -0.881 0.125
F 1.141 -2.225 0.177
C 0.462 -0.579 -1.326
C 1.632 -0.784 -2.242
C -0.731 -0.170 -1.768
F 0.870 2.475 -1.325
H -1.888 1.943 2.813
H -2.667 0.499 2.175
H -1.457 0.355 3.446
H -0.909 1.353 0.606
H 0.295 1.212 1.860
H -0.092 -1.230 2.019
H -1.293 -1.157 0.748
H 1.614 -0.300 0.441
H 0.444 1.659 -1.436
H 1.361 -0.590 -3.277
H 2.451 -0.117 -1.966
H 2.001 -1.804 -2.156
H -0.891 0.023 -2.821
H -1.573 -0.032 -1.106

Bond lengths, start to saddle to product (Å; atoms in order): C6–H18 1.09, 1.30, 2.24; C8–F9 1.39, 1.94, 3.12; F9–H18 2.51, 1.33, 0.93


NC(P)/C(C(=S)Cl)=C(/O)Cl → NC(P)/C(C(=O)Cl)=C(/S)Cl ([1,5] hydrogen shift)

16
reactant, positions in Å
N -1.903 0.257 -0.854
C -0.978 0.094 0.265
P -1.347 -1.355 1.414
C 0.474 0.225 -0.154
C 1.065 -0.600 -1.166
S 2.590 -0.554 -1.794
Cl 0.038 -1.858 -1.812
C 1.278 1.155 0.483
O 2.531 1.415 0.253
Cl 0.688 2.122 1.777
H -2.812 0.517 -0.496
H -2.020 -0.597 -1.379
H -1.177 0.942 0.916
H -0.406 -0.994 2.407
H -0.503 -2.327 0.842
H 2.835 0.830 -0.512

16
transition state, 11 kJ/mol above the reactant
N -1.911 0.251 -0.842
C -0.986 0.108 0.281
P -1.353 -1.339 1.431
C 0.463 0.229 -0.142
C 1.046 -0.571 -1.127
S 2.623 -0.505 -1.722
Cl 0.082 -1.827 -1.837
C 1.309 1.181 0.489
O 2.508 1.413 0.218
Cl 0.690 2.128 1.807
H -2.827 0.490 -0.488
H -2.007 -0.607 -1.365
H -1.186 0.962 0.921
H -0.403 -0.991 2.420
H -0.516 -2.309 0.842
H 2.819 0.654 -0.691

16
product, -16 kJ/mol relative to the reactant
N -1.876 0.238 -0.909
C -1.001 0.148 0.258
P -1.437 -1.250 1.446
C 0.466 0.240 -0.114
C 1.051 -0.562 -1.044
S 2.662 -0.613 -1.692
Cl 0.150 -1.855 -1.761
C 1.314 1.231 0.571
O 2.387 1.644 0.236
Cl 0.662 1.837 2.119
H -2.796 0.529 -0.610
H -1.982 -0.652 -1.376
H -1.217 1.035 0.848
H -0.476 -0.937 2.434
H -0.648 -2.268 0.872
H 3.090 0.503 -1.089

Changing bonds at start, saddle and product (Å; atoms numbered as listed): O9–H16 1.01, 1.22, 1.88; S6–H16 1.90, 1.56, 1.34